Calculated reactions (gas phase, electronic energies; machine-learned potential)

C[C@@H]1CCO[C@@]1(F)C(=O)N=O
1. C[C@@H]1CCO[C@@]1(F)[N+]([O-])=C=O; activation energy 168 ± 9 kJ/mol
2. CC(CCF)C(=O)C(=O)N=O; activation energy 321 ± 9 kJ/mol
3. C=C[C@@H](C)[C@](O)(F)C(=O)N=O; activation energy 349 ± 9 kJ/mol
4. C/C(CCO)=C(/F)C(=O)N=O; activation energy 397 ± 9 kJ/mol
C=C(C)SNS
1. CC(C)=[S+]N[S-]; activation energy 97 ± 2 kJ/mol
2. C=C(C)[SH+]N[S-]; activation energy 189 ± 2 kJ/mol
3. CC1CSNS1; activation energy 246 ± 2 kJ/mol
4. CC(C)=S=NS; activation energy 281 ± 2 kJ/mol
C[C@@H]1SC(=O)CO[C@@H]1N
1. C[C@H](S)[C@H]1NC(=O)CO1; activation energy 153 ± 3 kJ/mol
2. CC(C=N)SC(=O)CO; activation energy 244 ± 3 kJ/mol
3. C/C(=C/N)SC(=O)CO; activation energy 247 ± 3 kJ/mol
4. C[C@@H]1S[C@@]2(O)CO[C@@H]1N2; activation energy 271 ± 3 kJ/mol
5. C=CC(N)OCC(O)=S; activation energy 291 ± 3 kJ/mol
6. CC(=S)C(N)OCC=O; activation energy 296 ± 3 kJ/mol
7. C[C@H](S)[C@@H](N)OC=C=O; activation energy 316 ± 3 kJ/mol
8. C=CC(N)OCC(=O)S; activation energy 324 ± 3 kJ/mol